Substituent effects on [R]C=CC#N with silane (addition), computed (gas phase, electronic energies; relative to separate molecules; closed-shell steps only; lowest routes found; machine-learned potential, ±2 kJ/mol)

R = fluoro: N#C/C=C\F.[SiH4] → F/C=C\C=N\[SiH3]

R,barrier / kJ/mol,reaction energy / kJ/mol
propynyl,226,-88
H,211,-95
hydroxy,204,-121
chloromethyl,222,-87
amino,209,-104
2-hydroxyethyl,232,-81
trimethylsilyl,219,-85
acetamido,207,-106
fluoro,222,-98